Isomers by computed energy, eV (gas phase, electronic energies; best shapes found; machine-learned potential)

C[C@H]1S[C@@H](CF)C1=O  0.00
CCC(=O)/C(S)=C\F  0.17 ± 0.02
CCC(=O)C(=S)CF  0.23 ± 0.02
C/C=C(\O)C(=S)CF  0.25 ± 0.02
CCC1(O)S/C1=C/F  0.93 ± 0.02
C/C=C(\[O-])C(=[SH+])CF  1.84 ± 0.09

---

CC1CC(=S)CO1  0.00
S[C@@]12CO[C@@H](C1)C2  0.81 ± 0.02
C=COCC(=C)S  0.94 ± 0.02
OCC1(S)C=CC1  1.02 ± 0.02
COC1CC(=S)C1  1.04 ± 0.02
CC1(S)C[C]OC1  1.94 ± 0.02